Loss of ethane, calculated barrier (gas phase, electronic energies; relative to separate molecules; closed-shell steps only)

(barrier; kcal/mol)
CCOS(C)(=O)=O.CN → C=N.CC.CS(=O)(=O)O: 61 ± 1
CCC(O)(/N=C(\O)S)N(C)C → CC.CN(C)/C(O)=N\C(=O)S: 63 ± 1
CCC(C)/C(C)=C(\C)P → C=C(P)/C(C)=C/C.CC: 73 ± 1
CCC(O)(O)OCN → CC.NCOC(=O)O: 83 ± 1
CCC(=C=CO)C(C)O → CC.CC(O)C#CC=O: 86 ± 1
CCC1C(C)=C1C → C=C1C=C1C.CC: 91 ± 1
CCCC(C)CC=C(C)C → C=C(C)CC=C(C)C.CC: 96 ± 2
C=C(OCBr)C(N)CC → C=C(C=N)OCBr.CC: 105 ± 1